[R]CC#N with isoprene (addition): calculated barriers for 6 substituents R (gas phase, electronic energies; relative to separate molecules; lowest routes found; ±0.7 kcal/mol)

R = dihydroxyboryl: C=CC(=C)C.N#CCB(O)O → C=CC(C)(C)N=C=CB(O)O

barrier, kcal/mol
C=CC(=C)C.N#CCC#N → C=CC(C)(C)N=C=CC#N: 33.9
C=CC(=C)C.N#CCBr → C=CC(C)(C)N=C=CBr: 40.8
C=CC(=C)C.N#CCCl → C=CC(C)(C)N=C=CCl: 41.3
C=CC(=C)C.CC#N → C=C=NC(C)(C)C=C: 45.2
C=CC(=C)C.N#CCC=O → C=CC(C)(C)N=C=CC=O: 33.8
C=CC(=C)C.N#CCB(O)O → C=CC(C)(C)N=C=CB(O)O: 42.9